Addition, calculated (gas phase, no zero-point energy; relative to separate molecules; closed-shell steps only; machine-learned potential, ±0.6 kcal/mol)

reaction energy in kcal/mol
C=CO.COC(=O)C=C=O | CO/C(O)=C\C(=O)/C=C/O | -3
O=C=CCc1ccccc1.P | O=C(P)CCc1ccccc1 | -28
O=C=CB(O)O.[SiH4] | O=CC([SiH3])B(O)O | -23
CN(C)/C=C/S(C)(=O)=O.P | CN(C)C(P)CS(C)(=O)=O | -15
C=CN(C)C.C=CO | C=COCCN(C)C | -10
CN(C)/C=C\Cl.Oc1ccccc1 | CN(C)CC(Cl)Oc1ccccc1 | -16